Addition, calculated barrier and reaction energy (electronic energies, gas phase; relative to separate molecules; closed-shell steps only; from a machine-learned potential)

barrier, reaction energy in kJ/mol
- C#CCCCS.O=NC[SiH3] → [SiH3]CNOC=C=CCCS: 130 ± 3, -63 ± 3
- ClC1CPCO1.O=C(F)CC=S → O=C(F)C[C@@H](S)[C@]1(Cl)CPCO1: 249 ± 4, -114 ± 4
- CC1(N=S)CO1.O=C1CNC1S → C[C@@]1(N(S)S[C@H]2NCC2=O)CO1: 148 ± 9, -113 ± 9
- CC(=O)C(C)O.NSSCNO → C[C@@H](O)[C@](C)(O)NSSCNO: 146 ± 4, -52 ± 4
- C#CC(C)[SiH3].O=C(O)CF → C=C(OC(=O)CF)C(C)[SiH3]: 113 ± 3, -113 ± 3
- N=C(N)CF.NC(=S)C(=O)S → N=C(CF)NSC(N)C(=O)S: 181 ± 3, +40 ± 3
- C/C(S)=C1\CN1.CP1NC1C#N → CC(=S)[C@@]1(C(=N)[C@@H]2NP2C)CN1: 93 ± 4, -102 ± 4
- OCC(=S)CO.OCC1N=C1F → OCC1=NC1(F)C(S)(CO)CO: 121 ± 4, -140 ± 4
- C/C=N/C(=O)S.NC(=S)C(=O)F → C/C=N/C(=S)OC(N)(S)C(=O)F: 81 ± 4, +30 ± 4
- CC(N)CN=O.Cc1nc(=O)oo1 → CC1=[NH+][C@@]([O-])(N[C@H](C)CN=O)OO1: 243 ± 4, +102 ± 4
- CC1=CNC1=O.C[Si@@]1(S)C[C@@H]1O → C[C@H]1C(=O)N[C@@H]1S[Si@]1(C)C[C@@H]1O: 94 ± 4, -163 ± 4
- C=C=C=C1CN1.NC1C/C1=C\O → C#C/C(=C1\CN1)[C@@H](O)[C@@H]1C[C@@H]1N: 119 ± 4, -187 ± 4
- COC(P)=S.Fc1cc[nH]c1 → CO[C@@](P)(S)[C@H]1C=NC=C1F: 192 ± 3, +51 ± 3
- C=NCP(C)C.CC(=N)C(C)Cl → C/C(=N/CNCP(C)C)C(C)Cl: 197 ± 4, -47 ± 4
- C=C(N)SC=O.CC(O)/C=C/N → C[C@@H](O)[C@H](C=N)[C@@](C)(N)SC=O: 164 ± 4, -70 ± 4
- N=C=C=CN.O=C(O)C1OS1 → N=C=C(C=N)C(O)(O)C1OS1: 150 ± 3, -81 ± 3
- C=C(N)C=C=N.O=c1[nH]c(F)ns1 → N=C=CC(=N)CC1(O)NC(F)=NS1: 100 ± 4, -15 ± 4